Computed reactions and their energies (gas phase, no zero-point energy; reactants and products apart; closed-shell steps only; from a machine-learned potential, ±0.6 kcal/mol)

Reactions of CC(C=O)SCl.SN1CCSC1

| product | reaction energy (kcal/mol) |
|---|---|
| C[C@@H](SCl)[C@H](O)SN1CCSC1 | -15 |
| CC(CO[N+]1([S-])CCSC1)SCl | +34 |
| C[CH-][SH+]Cl.O=CSN1CCSC1 | +26 |
| CCSCl.O=CSN1CCSC1 | -5 |

Reactions of NC1=NC(=S)CCC1O

| product | reaction energy (kcal/mol) |
|---|---|
| N=C1NC(=S)CCC1O | -7 |
| NC1=NC(S)=CCC1O | +6 |
| N[C@@]12NC(=S)CC[C@@H]1O2 | +11 |
| NC1=C(O)CCC(S)=N1 | +7 |
| NC1=NC(=S)CC=C1.O | +10 |
| N=C1N=C(S)CCC1O | +3 |
| NC1=CCCC(SO)=N1 | +17 |
| N=C=NC(=S)CCCO | +25 |

Reactions of CCc1cccc[n+]1C(C)=O

| product | reaction energy (kcal/mol) |
|---|---|
| CC[C@@]12C=C[C@@H](C=N1)[O+]=C2C | +47 |